[1,3] hydrogen shift, calculated reaction energy and barrier (gas phase, no zero-point energy; closed-shell steps only; from a machine-learned potential, ±0.6 kcal/mol)

reaction energy, barrier in kcal/mol
CCC(=C=C(C)N)C(N)=O | CCC(=C=C(C)N)C(=N)O | +14.0 | 48.6
CCC(=C=S)NN | CC/C(C=S)=N\N | -21.8 | 47.9
CC1=NC(=O)C1C#N | C=C1NC(=O)C1C#N | -5.2 | 76.6
C=NC/C(N)=N/C | C=N/C=C(\[NH3+])[N-]C | +35.5 | 76.0
C=C(N)C(CC)CCCC | C=C([NH3+])[C-](CC)CCCC | +63.3 | 78.7
CCC(Cl)C/C(C)=C/NC | CC[C@H](Cl)C[C@@H](C)/C=N/C | -3.6 | 67.2